Loss of ethanol, calculated barrier and reaction energy (gas phase, electronic energies; products apart; closed-shell steps only; ±0.7 kcal/mol)

barrier, reaction energy in kcal/mol
CCOC(N)(O)CC#N | CCO.N#CCC(N)=O | 35.9 | 0.6
B[C@H](C)[C@H](N)OCC | B/C(C)=C\N.CCO | 43.5 | 5.5
CCON(CC)[C@H]1O[C@@H]1C | C/C=N/[C@H]1O[C@@H]1C.CCO | 57.0 | -20.9
CCON(C[SiH3])CCC(O)=S | CCO.OC(=S)CC/N=C\[SiH3] | 58.0 | -13.3
CCON(C[SiH3])CCC(O)=S | CCO.OC(=S)C/C=N/C[SiH3] | 62.0 | -18.1
CC[Si](CC)(SC)C(C)O | C/C=[Si](/CC)SC.CCO | 92.7 | 49.5